Calculated relative energies of isomers, kJ/mol (electronic energies, gas phase; best shapes found; from a machine-learned potential, ±2 kJ/mol)

C[C@H]1N[C@@H](N)C[C@H]1/C=N/O < C[C@@H](/C=N/O)[C@@H](C)NC=N < C[C@@H](N)[C@H](/C=N/O)CC=N < C[C@H]1N[C@@H](N)CC=CN1O < C[C@@H]1[C@H]2C[C@H](N)N1[C@@H]2NO
0, 2, 47, 57, 125

CC=C=C(F)C(C)=O < CC#C/C(F)=C(/C)O < C=C(O)C(F)=C=CC < C/C(O)=C(\F)C1=CC1
0, 20, 42, 106

OC1NOCC1=S < NOCC(=S)C=O < O[C@H]1N2OC[C@@]12S
0, 23, 114

CC1=C(C)C(S)NC1 < C[C@H]1CN[C@@H]2S[C@]12C < C/C=C(\C)CNC=S < C=C(C)C(C)(S)C=N < CC1=C(C)C([S-])[NH2+]C1 < C[C@H]1CN2[C@@H](S)[C@@]12C
0, 7, 13, 53, 75, 148